Isomers, calculated energies in kJ/mol (electronic energies, gas phase; best shapes found; ±2 kJ/mol)

CC#CC[SiH](C)S < C/C=C1/SC1[SiH2]C < C[SiH2]C=C=C(C)S < CC#CC(S)[SiH2]C < CC1C[SiH2]C2[SH+][C-]12
0, 89, 112, 126, 280

---

C/C(N)=C(/C)C=N < C=C(N)/C(C)=C/N < C=C(N)/C(C)=C\N < CC1=C(N)CC1N < CC1=CCC1(N)N < CC(=C=N)C(C)N < CC1=C(N)[CH-]C1[NH3+]
0, 21, 22, 62, 70, 73, 337

---

C=C(C)CC(CN)S(C)=O < CC1CC(CN)(S(C)=O)C1 < C[S+]1OC(C)(C)C[C-]1CN < C=C(C)C[C-](CN)[S+](C)O < C=C(C)CO[S+](C)[CH-]CN
0, 3, 101, 113, 154

---

C=C/C=C(N)/C=C/C < C/C=C\C(=N)/C=C/C < C=C[C@H]1C(N)=C[C@@H]1C
0, 6, 56

---

CSCC(C)N < CSC(C)CN < CSCCCN < CS[C-](C)C[NH3+]
0, 7, 16, 260

---

CC(CNC(N)=O)C(=O)O < NCC(CC(N)=O)C(=O)O < N[C@]1(O)C[C@H](C(=O)O)CN1 < NC[C@H]1C[C@@](N)(O)OC1=O < N=C(O)CC(CN)C(=O)O < NCC1=C(O)OC(N)(O)C1
0, 37, 80, 86, 93, 173